Lowest calculated barriers found (gas phase, no zero-point energy; products apart; closed-shell steps only; ±3 kJ/mol)

Start: CC1(C#CC#CCl)CNOC1
→ C[C@]12CNO[C@H]1C2=C=C=CCl: energy change +35 kJ/mol, Ea = 323 kJ/mol
→ C[C@]12CON[C@H]1C2=C=C=CCl: energy change +38 kJ/mol, Ea = 323 kJ/mol
→ CC12CON(C1)/C2=C/C#CCl: energy change +28 kJ/mol, Ea = 344 kJ/mol
→ CC12C=C=C=C(Cl)N(C1)OC2: energy change +23 kJ/mol, Ea = 458 kJ/mol
Start: CC/C(O)=C(/Cl)CCl
→ C=C(Cl)/C(O)=C/C.Cl: energy change +77 kJ/mol, Ea = 172 kJ/mol
→ C=C(Cl)C(=O)CC.Cl: energy change +40 kJ/mol, Ea = 188 kJ/mol
→ CCC(O)=C=CCl.Cl: energy change +147 kJ/mol, Ea = 283 kJ/mol
→ CC=C=C(Cl)CCl.O: energy change +137 kJ/mol, Ea = 375 kJ/mol
Start: O=C/C=N\C(=O)C(=O)O
→ O=C=C/N=C(\O)C(=O)O: energy change +20 kJ/mol, Ea = 167 kJ/mol
Start: CC#CC(CCC)CCC
→ C=CC.CC=C=CCCC: energy change +111 kJ/mol, Ea = 259 kJ/mol